Calculated start, saddle point and product (electronic energies, gas phase; machine-learned potential, ±0.6 kcal/mol)

N[C@@H]1OC=C=C[C@H]1Cl → N=CC(Cl)C=C=CO

14
reactant, positions in Å
N -1.42 0.26 -1.15
C -0.25 -0.50 -0.81
O -0.49 -1.42 0.30
C 0.09 -1.05 1.47
C 0.28 0.27 1.71
C 0.61 1.15 0.77
C 0.92 0.47 -0.55
Cl 2.46 -0.44 -0.54
H -1.72 0.81 -0.36
H -2.17 -0.36 -1.41
H 0.00 -1.16 -1.63
H 0.33 -1.87 2.12
H 0.44 2.22 0.80
H 0.97 1.16 -1.38

14
transition state, 28.1 kcal/mol above the reactant
N 0.47 -0.69 1.46
C 0.27 0.52 1.08
O -2.00 -0.75 0.27
C -1.68 -0.57 -0.93
C -0.43 -0.87 -1.50
C 0.70 -0.19 -1.27
C 0.70 0.96 -0.27
Cl -0.33 2.36 -0.71
H 0.69 -1.36 0.71
H 0.12 -1.03 2.34
H -0.15 1.22 1.79
H -2.44 -0.19 -1.63
H 1.67 -0.43 -1.69
H 1.71 1.37 -0.16

14
product, -12.8 kcal/mol relative to the reactant
N -0.03 -0.24 1.55
C 0.39 0.90 1.19
O -1.60 -2.18 -0.10
C -1.43 -1.27 -1.10
C -0.30 -0.63 -1.29
C 0.80 0.08 -1.18
C 0.92 1.19 -0.19
Cl 0.06 2.69 -0.74
H -0.94 -1.94 0.57
H -0.33 -0.20 2.53
H 0.41 1.76 1.86
H -2.29 -1.14 -1.74
H 1.68 -0.15 -1.78
H 1.96 1.50 -0.10

Changing bonds at start, saddle and product (Å; atoms numbered as listed): N1–H9 1.01, 1.02, 2.16; C2–O3 1.46, 2.73, 3.88; O3–H9 2.63, 2.78, 0.97


COCNC(C)(Cl)CN → COC/[NH+]=C(/C)CN.[Cl-] (dissociation)

22
reactant, positions in Å
C 1.87 3.00 -0.24
O 1.77 1.60 -0.38
C 0.54 1.13 0.10
N 0.59 -0.30 -0.06
C -0.44 -1.07 0.53
C -0.15 -2.54 0.33
Cl -0.53 -0.82 2.39
C -1.83 -0.65 0.03
N -2.01 -0.76 -1.41
H 1.78 3.30 0.81
H 1.10 3.52 -0.82
H 2.85 3.29 -0.61
H 0.41 1.43 1.15
H -0.28 1.55 -0.49
H 1.50 -0.63 0.20
H 0.81 -2.80 0.76
H -0.92 -3.15 0.82
H -0.14 -2.77 -0.73
H -2.01 0.38 0.34
H -2.57 -1.27 0.53
H -1.20 -0.38 -1.89
H -2.08 -1.73 -1.69

22
transition state, 21.5 kcal/mol above the reactant
C 1.90 2.96 0.36
O 1.71 1.63 -0.09
C 0.44 1.17 0.26
N 0.52 -0.28 0.12
C -0.45 -1.10 -0.09
C -0.21 -2.54 0.14
Cl 0.05 -0.73 2.92
C -1.80 -0.64 -0.54
N -1.98 -0.78 -1.98
H 1.78 3.03 1.44
H 1.21 3.65 -0.13
H 2.92 3.23 0.09
H 0.20 1.35 1.31
H -0.33 1.56 -0.40
H 1.34 -0.66 0.59
H 0.82 -2.82 -0.02
H -0.43 -2.67 1.21
H -0.88 -3.16 -0.45
H -2.00 0.38 -0.24
H -2.54 -1.27 -0.03
H -1.27 -0.26 -2.49
H -1.91 -1.74 -2.28

22
product, 7.1 kcal/mol relative to the reactant
C 1.11 2.84 -0.20
O 0.80 1.46 -0.19
C 0.00 1.14 0.92
N -0.12 -0.30 1.00
C -0.63 -1.04 0.08
C -0.66 -2.51 0.31
Cl 0.99 -1.41 3.34
C -1.12 -0.50 -1.23
N -0.09 -0.53 -2.26
H 1.69 3.12 0.68
H 0.19 3.45 -0.24
H 1.69 3.03 -1.10
H 0.48 1.45 1.85
H -0.98 1.60 0.84
H 0.32 -0.78 1.94
H -0.24 -3.03 -0.55
H -0.13 -2.79 1.21
H -1.71 -2.82 0.38
H -1.46 0.53 -1.12
H -1.97 -1.10 -1.56
H 0.70 0.01 -1.96
H 0.22 -1.48 -2.44

Bond lengths, start to saddle to product (Å; atoms in order): C5–Cl7 1.88, 3.08, 3.66


CC(CS)[SiH2]O → CCCS[SiH2]O

16
reactant, positions in Å
C 0.63 1.75 0.24
C -0.05 0.52 -0.38
C 1.02 -0.48 -0.79
S 0.39 -2.10 -1.33
Si -1.32 -0.23 0.79
O -0.63 -1.30 1.84
H 1.12 1.49 1.18
H -0.10 2.53 0.46
H 1.38 2.17 -0.43
H -0.59 0.83 -1.28
H 1.67 -0.08 -1.57
H 1.66 -0.72 0.07
H -0.50 -1.63 -2.21
H -2.42 -0.85 0.03
H -1.86 0.85 1.64
H -0.38 -2.13 1.44

16
transition state, 67.0 kcal/mol above the reactant
C 0.39 1.70 0.28
C 0.11 0.56 -0.69
C 1.19 -0.52 -0.86
S 0.20 -1.99 -1.30
Si -1.36 -0.58 0.60
O -0.38 -1.29 1.68
H 0.60 1.33 1.29
H -0.43 2.40 0.33
H 1.28 2.22 -0.07
H -0.18 0.95 -1.66
H 1.88 -0.26 -1.66
H 1.75 -0.66 0.06
H -0.72 -0.48 -0.93
H -2.52 -1.32 0.09
H -1.83 0.64 1.26
H 0.04 -2.07 1.29

16
product, -17.9 kcal/mol relative to the reactant
C 0.90 2.35 -0.42
C 0.05 1.16 -0.85
C 0.72 -0.16 -0.49
S -0.26 -1.61 -1.03
Si -1.41 -1.91 0.72
O -0.50 -2.35 2.01
H 1.07 2.34 0.66
H 0.42 3.29 -0.67
H 1.88 2.33 -0.91
H -0.11 1.19 -1.93
H 1.68 -0.25 -0.98
H 0.89 -0.22 0.59
H -0.93 1.21 -0.38
H -2.39 -2.95 0.34
H -2.07 -0.67 1.16
H 0.07 -3.11 1.90

Changing bonds at start, saddle and product (Å; atoms numbered as listed): C2–Si5 1.89, 2.27, 3.75; S4–H13 1.34, 1.81, 2.97; C2–H13 2.86, 1.35, 1.09; S4–Si5 3.30, 2.83, 2.11